Computed reactions and their energies (electronic energies, gas phase; reactants and products apart; closed-shell steps only; ±3 kJ/mol)

From CCC#CSSCCC

| product | reaction energy (kJ/mol) | kind |
|---|---|---|
| CCC=C=S.CCC=S | 64 |  |
| CCCSC(=C=S)CC | -33 | [1,3] shift of a group |
| CC=C=C=S.CCCS | 102 |  |
| CC[C@H]1[C]SSC[C@H]1C | 22 |  |

---

From CC1(C)COCC(O)S1

| product | reaction energy (kJ/mol) | kind |
|---|---|---|
| CC(C)(S)COCC=O | 53 |  |
| C=C(C)COCC(O)S | 90 |  |
| CC(C)(S)CO/C=C/O | 87 |  |
| CC(C)(S)CO/C=C\O | 72 |  |
| CC(C)(O)COCC=S | 77 |  |
| C=C(O)SC(C)(C)CO | 33 |  |
| C[C@H]1COC[C@@H](O)SC1 | 25 |  |

---

From CS/C(C)=C(\C(C)C)C(N)O

| product | reaction energy (kJ/mol) | kind |
|---|---|---|
| CS/C(C)=C(/C=O)C(C)C.N | 21 | loss of ammonia |
| C=C(SC)/C(=C\O)C(C)C.N | 50 | loss of ammonia |
| C=C(SC)/C(=C\N)C(C)C.O | 33 | loss of water |

---

From C/C=C\P.CCCNPS

| product | reaction energy (kJ/mol) | kind |
|---|---|---|
| CC(CP)CCCNPS | -90 | addition |
| C=CC.CC(P)CNPS | 3 |  |

---

From C[C@H](F)[C@]1(C)CC(=O)C(Cl)=N1

| product | reaction energy (kJ/mol) | kind |
|---|---|---|
| C=CC1(C)CC(=O)C(Cl)=N1.F | 74 | loss of hydrogen fluoride |
| C=CF.CC1=NC(Cl)C(=O)C1 | 128 |  |
| C[C@H](F)[C@]1(C)C=C(O)C(Cl)=N1 | 25 | [1,3] hydrogen shift |
| C[C@]12C[C@](O)(C[C@@H]1F)C(Cl)=N2 | 13 |  |

---

From B[C@H]1C[C@@H]1c1ccc(OC)cc1

| product | reaction energy (kJ/mol) | kind |
|---|---|---|
| BC(=C)/C=C1/C=CC(OC)=CC1 | 96 |  |

---

From CCN=C=C[C@]1(Cl)C[C@H]1C

| product | reaction energy (kJ/mol) | kind |
|---|---|---|
| CC/N=C1\C=C(Cl)CC1C | -155 | [1,3] shift of a group |
| C=CC/C(Cl)=C\C=N/CC | -44 |  |
| C=C(C)/C(Cl)=C\C=N/CC | -59 |  |
| CCC(C)C/C(Cl)=C\C#N | -163 |  |

---

From C=C=C(O)CP.N=C1C=C1

| product | reaction energy (kJ/mol) | kind |
|---|---|---|
| C=C(C(=O)CP)C1(N)C=C1 | -201 | addition |
| C=C(C(=O)CP)C1CC1=N | -266 | addition |
| C=C(/C(O)=C/P)C1CC1=N | -245 | addition |
| O/C(CP)=C1/CC2C=C2N1 | -119 | [4+2] cycloaddition |